[R]C1=CC(=O)OC1=O with phosphaethene ([4+2] cycloaddition): calculated barriers for 11 substituents R (gas phase, no zero-point energy; relative to separate molecules; lowest routes found; ±0.04 eV)

R = isopropyl: C=P.CC(C)C1=CC(=O)OC1=O → CC(C)C12C=C(OCP1)OC2=O

| R | barrier (eV) | reaction energy (eV) |
|---|---|---|
| trifluoromethyl | 1.68 | 1.29 |
| dimethylphosphino | 1.81 | 1.47 |
| methyl | 1.82 | 1.49 |
| methoxymethyl | 1.86 | 1.40 |
| hydroxy | 1.87 | 1.62 |
| formyl | 1.89 | 1.38 |
| methoxycarbonyl | 1.92 | 1.39 |
| cyano | 1.94 | 1.50 |
| trimethylsilyl | 1.96 | 1.44 |
| isopropyl | 1.97 | 1.50 |
| mercapto | 2.11 | 1.58 |